Calculated start, saddle point and product (electronic energies, gas phase; from a machine-learned potential, ±0.5 kcal/mol)

C=NC(=C)F → FC1=NCC1 (ring closure (ring of 4))

Reactant (Å):
C 1.098 0.924 0.733
N 0.632 -0.235 0.968
C -0.063 -0.865 -0.063
C -1.038 -0.367 -0.816
F 0.307 -2.142 -0.176
H 1.021 1.403 -0.244
H 1.592 1.457 1.536
H -1.550 -0.996 -1.526
H -1.349 0.655 -0.684

Transition state (Å), 34.9 kcal/mol above it:
C -1.009 -0.417 -0.633
N -0.451 -1.211 0.331
C 0.354 -0.331 0.857
C 0.714 0.723 -0.011
F 0.784 -0.420 2.107
H -1.186 -0.830 -1.622
H -1.609 0.431 -0.342
H 1.017 1.696 0.356
H 1.110 0.424 -0.969

Product (Å), at -2.9 kcal/mol:
C -0.826 -0.144 -0.565
N -0.675 -1.089 0.599
C 0.385 -0.462 0.906
C 0.477 0.587 -0.146
F 1.189 -0.716 1.920
H -0.779 -0.668 -1.516
H -1.735 0.445 -0.492
H 0.366 1.613 0.195
H 1.319 0.500 -0.828

Changing bonds at start, saddle and product (Å; atoms numbered as listed): C1-C4 2.94, 2.16, 1.55


CC#CO/C(=N\C)C(=N)S → CN=C=C(S)NC(C)=C=O ([3,3] sigmatropic shift)

Reactant (Å):
C 2.467 2.158 1.419
C 1.740 1.164 0.631
C 1.127 0.363 -0.020
O 0.513 -0.542 -0.759
C -0.862 -0.706 -0.554
N -1.381 -1.837 -0.400
C -0.557 -3.029 -0.347
C -1.709 0.521 -0.653
N -1.333 1.654 -1.085
S -3.367 0.230 -0.133
H 2.103 3.160 1.205
H 3.528 2.123 1.185
H 2.348 1.969 2.484
H -0.558 -3.492 -1.333
H -1.015 -3.726 0.349
H 0.473 -2.828 -0.056
H -0.345 1.647 -1.328
H -3.707 1.507 -0.342

Transition state (Å), 34.7 kcal/mol above it:
C 1.439 2.658 1.354
C 1.049 1.316 0.911
C 1.023 0.066 0.871
O 0.686 -1.077 0.594
C -0.961 -0.965 -0.779
N -1.005 -1.940 -1.482
C -0.244 -3.173 -1.370
C -1.344 0.308 -0.351
N -0.588 1.362 -0.545
S -2.630 0.346 0.861
H 0.846 3.397 0.818
H 2.490 2.860 1.145
H 1.265 2.796 2.421
H -0.104 -3.585 -2.364
H -0.826 -3.873 -0.777
H 0.709 -2.983 -0.883
H 0.103 1.175 -1.267
H -2.444 1.648 1.106

Product (Å), at -5.5 kcal/mol:
C 1.450 2.378 1.518
C 1.102 1.126 0.778
C 1.530 -0.074 1.125
O 1.843 -1.164 1.400
C -1.099 -0.702 -1.061
N -1.278 -1.592 -1.880
C -0.994 -2.989 -1.555
C -0.950 0.367 -0.298
N 0.208 1.189 -0.348
S -2.198 0.736 0.884
H 0.543 2.846 1.899
H 1.949 3.088 0.858
H 2.113 2.167 2.356
H -0.309 -3.380 -2.303
H -1.923 -3.547 -1.626
H -0.564 -3.106 -0.560
H 0.676 1.121 -1.241
H -2.633 1.871 0.314

Changing bonds at start, saddle and product (Å; atoms numbered as listed): O4-C5 1.40, 2.15, 3.86; C2-N9 3.55, 2.19, 1.44


CC[C@@]1(OC)C[C@H]1C → C=CCC(CC)OC

Reactant (Å):
C 1.351 -1.207 1.760
C 0.083 -0.428 1.441
C 0.134 0.195 0.072
O 1.152 1.168 0.064
C 1.791 1.425 -1.162
C -0.158 -0.660 -1.130
C -1.114 0.445 -0.719
C -2.498 0.147 -0.209
H 1.487 -2.026 1.053
H 2.221 -0.556 1.694
H 1.312 -1.628 2.763
H -0.062 0.371 2.171
H -0.785 -1.084 1.507
H 2.500 2.225 -0.973
H 2.332 0.548 -1.525
H 1.093 1.757 -1.936
H 0.405 -0.528 -2.041
H -0.458 -1.681 -0.932
H -1.048 1.327 -1.344
H -2.840 0.920 0.481
H -2.536 -0.808 0.313
H -3.208 0.096 -1.035

Transition state (Å), 73.5 kcal/mol above it:
C 1.672 -1.224 1.567
C 0.237 -0.692 1.621
C -0.137 0.124 0.421
O 0.582 1.306 0.367
C 1.497 1.517 -0.698
C -0.379 -0.597 -0.934
C -1.467 0.125 -1.650
C -2.491 0.448 -0.707
H 1.827 -1.857 0.693
H 2.379 -0.396 1.519
H 1.903 -1.812 2.454
H 0.123 -0.057 2.501
H -0.468 -1.521 1.716
H 1.951 2.485 -0.511
H 2.280 0.756 -0.704
H 1.001 1.535 -1.668
H 0.538 -0.707 -1.519
H -0.698 -1.607 -0.657
H -1.284 0.695 -2.548
H -1.722 0.666 0.250
H -2.997 -0.404 -0.248
H -3.192 1.237 -0.953

Product (Å), at -2.8 kcal/mol:
C 1.839 -1.294 1.203
C 0.575 -0.616 1.718
C -0.160 0.316 0.757
O 0.587 1.496 0.461
C 1.467 1.455 -0.642
C -0.691 -0.398 -0.486
C -1.649 0.448 -1.265
C -2.895 0.083 -1.564
H 1.672 -1.808 0.257
H 2.647 -0.578 1.065
H 2.183 -2.036 1.921
H 0.815 -0.039 2.612
H -0.144 -1.382 2.024
H 2.018 2.393 -0.619
H 2.179 0.631 -0.588
H 0.935 1.392 -1.593
H 0.139 -0.708 -1.123
H -1.196 -1.310 -0.164
H -1.297 1.424 -1.580
H -1.027 0.700 1.299
H -3.287 -0.879 -1.259
H -3.553 0.733 -2.122

Bond lengths, start to saddle to product (Å; atoms in order): C3-C7 1.50, 2.46, 2.51; C8-H20 1.09, 1.25, 3.47; C3-H20 3.09, 1.68, 1.09